Reactions found by calculation (gas phase, no zero-point energy; reactants and products apart; closed-shell steps only; machine-learned potential)

C[C@H](N)[C:1]#C[C@H:2](C)[C@H:3](O)C=[O:4]>>CC(N)[C:1](=C=[CH:2]C)[O:4]/C=[CH:3]\O
broken C2–C3; formed C1–O4
barrier 192 ± 3 kJ/mol, ΔE = 67 ± 3 kJ/mol

C[C@H](N)[C:1]#C[C@H:2](C)[C@@H:3](C=O)[OH:4]>>CC(N)[CH:1]=C=[CH:2]C.O=C[CH:3]=[O:4]
broken C2–C3, O4–H5; formed C1–H5
barrier 209 ± 3 kJ/mol, ΔE = 95 ± 3 kJ/mol

C[C@@H](C#C[C@H:2](C)[C@H](O)C=O)[NH2:1]>>C[C@@H](C#C[C-:2](C)[C@H](O)C=O)[NH3+:1]
broken C2–H3; formed N1–H3
barrier 265 ± 3 kJ/mol, ΔE = 201 ± 3 kJ/mol

C[C@@H](C#C[C@H](C)N)[C@H:1]([OH:2])[CH:3]=O>>C[C@@H](C#C[C@H](C)N)[CH:1]=[O:2].[H:4][H:5].[O+]#[C-:3]
broken C1–C3, O2–H4, C3–H5; formed H4–H5
barrier 282 ± 3 kJ/mol, ΔE = 122 ± 3 kJ/mol

C[C@@H](C#[C:3][C@H:1](C)[NH2:2])[C@H](O)C=O>>C[C@@H](C#[CH:3])[C@H](O)C=O.C[CH:1]=[NH:2]
broken C1–C3, N2–H4; formed C3–H4
barrier 323 ± 3 kJ/mol, ΔE = 88 ± 3 kJ/mol

C[C@@H](C#C[C@H](C)N)[C@H:1]([OH:2])[CH:3]=O>>C[C@@H](C#C[C@H](C)N)[CH:1]=[C:3]=O.[OH2:2]
broken C1–O2, C3–H4; formed O2–H4
barrier 373 ± 3 kJ/mol, ΔE = 67 ± 3 kJ/mol


CC1C[N:1]1[P:2](F)[NH2:3]>>CC1C[NH:1]1.F[P:2]=[NH:3]
broken N1–P2, N3–H4; formed N1–H4
barrier 176 ± 2 kJ/mol, ΔE = 146 ± 2 kJ/mol

CC1CN1[P:1]([NH2:2])[F:3]>>CC1CN1[P:1]=[NH:2].[FH:3]
broken P1–F3, N2–H4; formed F3–H4
barrier 217 ± 2 kJ/mol, ΔE = 183 ± 2 kJ/mol

CC1[CH2:1][N:2]1P(F)[NH2:3]>>CC1[CH2:1][NH2+:3]P(F)[N-:2]1
broken C1–N2; formed C1–N3
barrier 234 ± 2 kJ/mol, ΔE = 21 ± 2 kJ/mol

C[CH:1]1[CH2:2][N:3]1P(N)F>>C[CH2:1]/[CH:2]=[N:3]\P(N)F
broken C1–N3, C2–H4; formed C1–H4
barrier 257 ± 2 kJ/mol, ΔE = -47 ± 2 kJ/mol

CC1[CH2:1][N:2]1[P:3](N)[F:4]>>CC([CH2:1][F:4])/[N:2]=[P:3]/N
broken C1–N2, P3–F4; formed C1–F4
barrier 265 ± 2 kJ/mol, ΔE = 65 ± 2 kJ/mol

NP(F)[N:3]1C[CH:2]1[CH3:1]>>NP(F)[NH:3]C[CH:2]=[CH2:1]
broken C1–H4, C2–N3; formed N3–H4
barrier 281 ± 2 kJ/mol, ΔE = -28 ± 2 kJ/mol


C[CH:3](/C(F)=[N:4]/C)[CH2:2]C=[CH2:1]>>C/[CH:3]=C(/F)[N:4](C)[CH2:1]C=[CH2:2]
broken C2–C3; formed C1–N4
barrier 214 ± 3 kJ/mol, ΔE = 75 ± 3 kJ/mol

C/N=[C:3](/C(C)C[CH:2]=[CH2:1])[F:4]>>C/N=[C:3]1/[C@@H](C)C[C@@H:2]([F:4])[CH2:1]1
broken C3–F4; formed C1–C3, C2–F4
barrier 269 ± 3 kJ/mol, ΔE = -47 ± 3 kJ/mol

C[CH:3](C[CH:2]=[CH2:1])/C(F)=[N:4]/C>>C[C:3]1=C(F)[N:4](C)[CH2:1][CH2:2]C1
broken C3–H5; formed C1–N4, C2–H5
barrier 287 ± 3 kJ/mol, ΔE = -30 ± 3 kJ/mol

C=CC[CH:1](C)/C(F)=[N:2]/C>>C=CC/[C:1](C)=C(/F)[NH:2]C
broken C1–H3; formed N2–H3
barrier 311 ± 3 kJ/mol, ΔE = 48 ± 3 kJ/mol

CC(CC=[CH2:1])/[C:2](F)=[N:3]/C>>C[C@H]1CC=[CH:1][C@@:2]1(F)[NH:3]C
broken C1–H4; formed C1–C2, N3–H4
barrier 344 ± 3 kJ/mol, ΔE = -41 ± 3 kJ/mol


C=C=[CH:2]CON.PC[NH2:1]>>C=[C-][CH:2](CON)[NH2+:1]CP
formed N1–C2
barrier 198 ± 3 kJ/mol, ΔE = 133 ± 3 kJ/mol

NC[PH2:1].NOCC=[C:3]=[CH2:2]>>NC[PH:1]/[C:3](=C\CON)[CH3:2]
broken P1–H4; formed P1–C3, H4–C2
barrier 252 ± 3 kJ/mol, ΔE = -170 ± 3 kJ/mol


N[N:1]1COC[S:2]1>>[NH2+]=[N:1]COC[S-:2]
broken N1–S2
barrier 163 ± 9 kJ/mol, ΔE = 147 ± 2 kJ/mol

C1O[CH2:2][S:3]N1[NH2:1]>>C(O[CH3:2])[N+](=[NH:1])[S-:3]
broken N1–H4, C2–S3; formed C2–H4
barrier 248 ± 9 kJ/mol, ΔE = 52 ± 2 kJ/mol

[NH2:1][N:2]1[CH2:3][O:4][CH2:5][S:6]1>>[CH2:5]=[S:6].[NH3+:1]/[N:2]=[CH:3]\[O-:4]
broken N2–S6, C3–H7, O4–C5; formed N1–H7
barrier 286 ± 2 kJ/mol, ΔE = 74 ± 2 kJ/mol


C/[CH:4]=C(\C[SiH](S)[CH:2]=[CH2:1])[OH:3]>>C[C@@H:4]1C(=[O:3])C[Si@H](S)[CH2:2][CH2:1]1
broken O3–H5; formed C1–C4, C2–H5
barrier 157 ± 3 kJ/mol, ΔE = -135 ± 3 kJ/mol

C=[CH:1][SiH:2](C/C(O)=C\C)[SH:3]>>C/C=C(/O)C[SiH:2]=[S:3].C=[CH2:1]
broken C1–Si2, S3–H4; formed C1–H4
barrier 205 ± 3 kJ/mol, ΔE = 110 ± 3 kJ/mol

C=C[SiH](S)C/C([OH:1])=[CH:2]\C>>C=C[SiH](S)CC(=[O:1])[CH2:2]C
broken O1–H3; formed C2–H3
barrier 238 ± 3 kJ/mol, ΔE = -54 ± 3 kJ/mol

C/C=C(\C[SiH](S)[CH:2]=[CH2:1])[OH:3]>>C/C=C1\C[SiH](S)[CH2:2][CH2:1][O:3]1
broken O3–H4; formed C1–O3, C2–H4
barrier 265 ± 3 kJ/mol, ΔE = -38 ± 3 kJ/mol

C=[CH:1][SiH:2](S)[CH2:3]/C(O)=[CH:4]\C>>C=[C:1]=[SiH:2]S.C[CH2:4]C(O)=[CH2:3]
broken C1–H5, Si2–C3; formed C4–H5
barrier 271 ± 3 kJ/mol, ΔE = 259 ± 3 kJ/mol


NC[C:3](C(=[NH:1])[NH2:2])=[O:4]>>NC[C:3]1([OH:4])C(=[NH:2])[NH:1]1
broken N2–H5; formed N1–C3, O4–H5
barrier 225 ± 2 kJ/mol, ΔE = 164 ± 2 kJ/mol

NC[C:2](C(N)=[NH:1])=[O:3]>>NC[C:2]1([OH:3])C(N)=[N:1]1
broken N1–H4; formed N1–C2, O3–H4
barrier 261 ± 9 kJ/mol, ΔE = 128 ± 2 kJ/mol

NCC(=O)[C:2](=[NH:1])[NH2:3]>>NCC(=O)[C:2]#[N:1].[NH3:3]
broken N1–H4, C2–N3; formed N3–H4
barrier 269 ± 2 kJ/mol, ΔE = 76 ± 2 kJ/mol

N=C(N)C(=[O:1])[CH2:2]N>>N=C(N)/C([OH:1])=[CH:2]\N
broken C2–H3; formed O1–H3
barrier 296 ± 2 kJ/mol, ΔE = 25 ± 2 kJ/mol


CCN[CH:1]([CH3:2])[S:3]N=[C:4]=O>>CC/[NH+]=[CH:1]/[CH2:2][S:3]/N=[CH:4]/[O-]
broken C1–S3, C2–H5; formed C2–S3, C4–H5
barrier 275 ± 3 kJ/mol, ΔE = 124 ± 3 kJ/mol

CCN[CH:1]([CH3:2])[S:3]N=[C:4]=O>>CCN[CH:1]=[CH2:2].O=[CH:4]N=[S:3]
broken C1–S3, C2–H5; formed C4–H5
barrier 284 ± 9 kJ/mol, ΔE = 248 ± 3 kJ/mol

CCNC(SN=[C:2]=[O:3])[CH3:1]>>CCNC1SN=[C:2]([OH:3])[CH2:1]1
broken C1–H4; formed C1–C2, O3–H4
barrier 357 ± 3 kJ/mol, ΔE = -5 ± 3 kJ/mol

CC(SN=C=O)[NH:3][CH2:2][CH3:1]>>CC(SN=C=O)[N:3]=[CH2:2].[CH4:1]
broken C1–C2, N3–H4; formed C1–H4
barrier 381 ± 9 kJ/mol, ΔE = 81 ± 3 kJ/mol

CC[NH:1][CH:2](SN=C=O)[CH3:3]>>CC/[N:1]=[CH:2]/SN=C=O.[CH4:3]
broken N1–H4, C2–C3; formed C3–H4
barrier 450 ± 3 kJ/mol, ΔE = 57 ± 3 kJ/mol


C1CC1OC[NH2:1].PCCC(=[CH2:2])[OH:3]>>C1CC1OC[NH2:1].PCCC([CH3:2])=[O:3]
broken N1–H4, O3–H5; formed N1–H5, H4–C2
barrier 92 ± 4 kJ/mol, ΔE = -48 ± 4 kJ/mol


CC(F)C[N:2]=[CH2:1].FC1([OH:3])CBC1>>CC(F)C[NH:2][CH2:1][O:3]C1(F)CBC1
broken O3–H4; formed C1–O3, N2–H4
barrier 154 ± 4 kJ/mol, ΔE = -61 ± 4 kJ/mol


C=C(C)/C(C)=[N:1]/[O:2][CH2:3][Cl:4]>>C=C(C)/C(C)=[N:1]/[Cl:4].[O:2]=[CH2:3]
broken N1–O2, C3–Cl4; formed N1–Cl4
barrier 274 ± 3 kJ/mol, ΔE = 43 ± 3 kJ/mol

C=C(C)/[C:1]([CH3:2])=[N:3]/[O:4]CCl>>C=C(C)[C:1]#[N:3].ClC[O:4][CH3:2]
broken C1–C2, N3–O4; formed C2–O4
barrier 384 ± 3 kJ/mol, ΔE = -50 ± 3 kJ/mol


BC(=C=[CH:1]C)[CH:2](CF)[F:3]>>B/C(C#[C:1]C)=[CH:2]/CF.[FH:3]
broken C1–H4, C2–F3; formed F3–H4
barrier 254 ± 3 kJ/mol, ΔE = 47 ± 3 kJ/mol

BC(=C=[CH:1]C)[CH:2](CF)[F:3]>>B/C(C#[C:1]C)=[CH:2]\CF.[FH:3]
broken C1–H4, C2–F3; formed F3–H4
barrier 260 ± 3 kJ/mol, ΔE = 60 ± 3 kJ/mol

BC(=C=CC)[CH:1]([F:2])[CH2:3]F>>BC(=C=CC)/[CH:1]=[CH:3]/F.[FH:2]
broken C1–F2, C3–H4; formed F2–H4
barrier 270 ± 3 kJ/mol, ΔE = 47 ± 3 kJ/mol

B[C:1](=C=[CH:2]C)[CH:3](F)[CH2:4]F>>B[C:1]#C[CH2:2]C.F/[CH:3]=[CH:4]\F
broken C1–C3, C4–H5; formed C2–H5
barrier 277 ± 3 kJ/mol, ΔE = 109 ± 3 kJ/mol

BC(=C=CC)[CH:1](F)[CH2:2][F:3]>>BC(=C=CC)[C:1](F)=[CH2:2].[FH:3]
broken C1–H4, C2–F3; formed F3–H4
barrier 282 ± 3 kJ/mol, ΔE = 34 ± 3 kJ/mol

B[C:1](=C=CC)[CH:2](F)[CH2:3][F:4]>>B[C:1](=C=CC)[CH2:3][CH:2](F)[F:4]
broken C1–C2, C3–F4; formed C1–C3, C2–F4
barrier 360 ± 3 kJ/mol, ΔE = -36 ± 3 kJ/mol